Computed reactions, easiest found (gas phase, electronic energies; reactants and products apart; closed-shell steps only)

# CCC1C=CS1.CSCC=S
- CC[C@@H]1SC[C@H]1S/C=C/SC: activation energy 104 ± 3 kJ/mol, ΔE = -107 ± 3 kJ/mol

---

# O=C=C=C1NOC(=O)C1F
- O=C=CC1=NOC(=O)C1F: activation energy 178 ± 3 kJ/mol, ΔE = -94 ± 3 kJ/mol
- N=C1C(=C=O)OC(=O)C1F: activation energy 187 ± 9 kJ/mol, ΔE = -148 ± 3 kJ/mol
- O=c1o[nH]c(C#CO)c1F: activation energy 316 ± 3 kJ/mol, ΔE = 56 ± 3 kJ/mol
- O=C=C=C1NOC(O)=C1F: activation energy 348 ± 3 kJ/mol, ΔE = 46 ± 3 kJ/mol

---

# C#CNCOC.CC1C=CPN1
- C=C(NCOC)N1PC=CC1C: activation energy 217 ± 4 kJ/mol, ΔE = -184 ± 4 kJ/mol

---

# C=CP(F)C(N)OC
- C/C=P/F.COC=N: activation energy 177 ± 2 kJ/mol, ΔE = 27 ± 2 kJ/mol
- C=CP(F)C=N.CO: activation energy 228 ± 2 kJ/mol, ΔE = 68 ± 2 kJ/mol
- C=CPF.COC=N: activation energy 238 ± 3 kJ/mol, ΔE = 56 ± 2 kJ/mol
- COC(N)[PH]1(F)C=C1: activation energy 295 ± 3 kJ/mol, ΔE = 176 ± 2 kJ/mol
- C=C/P=C(\N)OC.F: activation energy 300 ± 2 kJ/mol, ΔE = 99 ± 2 kJ/mol
- C=CP(N)(F)=COC: activation energy 304 ± 3 kJ/mol, ΔE = 42 ± 2 kJ/mol
- CO[C@@H]1N[C@@H](C)P1F: activation energy 312 ± 2 kJ/mol, ΔE = 4 ± 2 kJ/mol